Isomers by computed energy, kcal/mol (electronic energies, gas phase; best shapes found; ±0.5 kcal/mol)

N#C/C(Br)=C\F < N#C/C(F)=C\Br < [C-]#[N+]/C(Br)=C\F < F/C=C1N=C\1Br
0, 1, 24, 49

N=Cc1ccc(F)cc1 < FC1=CC2NC=C2C=C1 < FC1=CCC2(C=C1)C=N2
0, 55, 58

CC(=O)C=N < N=CCC=O < N=C=CCO < N=CC1CO1 < OCC1C=N1 < C1O[C@@H]2N[C@H]12 < C=[O+][CH-]C=N
0, 6, 22, 28, 40, 46, 61

FC1C=NCN1 < C=NCC(=N)F < FC12CN1CN2
0, 8, 41